Isomers, calculated energies in kcal/mol (electronic energies, gas phase; best shapes found; from a machine-learned potential)

CSCC(C)(F)/C=N/O  0.0
CS/C=C(/C)C(F)NO  7.7 ± 0.7
CSC[C@@]1(C)[C@@H](F)N1O  20.0 ± 0.6

CC(S)C(=C=O)CF  0.0
CC=C=C(S)OCF  27.1 ± 0.6
CC(S)C#COCF  37.6 ± 0.6
CC([S-])C=C=[O+]CF  79.9 ± 2.1

FC1NOC1=S  0.0
F[C@@H]1S[C@@]12NO2  20.9 ± 0.4
F[C@@H]1N2O[C@@]12S  31.8 ± 0.4

CCC(O)/C(CO)=N/C  0.0
C=C(C(O)CC)N(C)O  34.4 ± 0.6
[CH2-]/[N+](O)=C(\C)C(O)CC  59.4 ± 0.6